Easiest reactions found, calculated (gas phase, no zero-point energy; relative to the pair in contact; products in contact; ±0.4 kcal/mol)

Reactions of F.[O-]CN=C=S

| product | reaction energy (kcal/mol) | barrier (kcal/mol) |
|---|---|---|
| N#C[S-].OCF | -16.1 | 30.8 |